[R]C1=CC(=O)C=CC1=O with methanethiolate (addition): calculated barriers against R (gas phase, no zero-point energy; relative to the pair in contact; lowest routes found; ±0.9 kcal/mol)

R = propargyl: C#CCC1=CC(=O)C=CC1=O.C[S-] → C#CCC1=C([O-])C=CC(=O)C1SC

| R | barrier (kcal/mol) | reaction energy (kcal/mol) |
|---|---|---|
| ethynyl | 0.5 | -6.8 |
| cyclobutyl | 0.7 | -0.9 |
| isopropenyl | 0.9 | -5.7 |
| propargyl | 2.9 | -3.5 |
| allyl | 3.8 | -1.6 |
| methyl | 6.3 | 2.5 |
| dimethylamino | 6.7 | 0.6 |